Hydrogen transfer between molecules, calculated reaction energy (gas phase, electronic energies; relative to the pair in contact; products in contact; ±0.03 eV)

reaction energy in eV
C=[N+]([O-])[O-].C[Si](C)(C)C=N → C[N+](=O)[O-].[CH2-][Si](C)(C)C=N: 1.25
C=CCC(=O)C=C.C=[N+]([O-])[O-] → C=C/C=C(/[O-])C=C.C[N+](=O)[O-]: -0.04
C=[N+]([O-])[O-].[SiH3]C1C=CCC1 → C[N+](=O)[O-].[SiH3][C-]1C=CCC1: 0.74
C=[N+]([O-])[O-].[SiH3]C1C=CCC1 → C[N+](=O)[O-].[SiH3]C1C=C[CH-]C1: 1.21